Ring closure (ring of 5), calculated (gas phase, electronic energies)

(reaction energy, barrier; kcal/mol)
C/N=N/C(S)=C(\C=O)OC | COC1=C(S)N=[N+](C)C1[O-] | 19.8 ± 0.7 | 20.7 ± 0.7
C=C(COBr)NC#CO | OC1=[C-][NH+]=C(COBr)C1 | -0.4 ± 0.6 | 29.6 ± 0.7
C=CCC(=N)[O-] | O=C1C[CH-]CN1 | 29.2 ± 0.4 | 35.9 ± 0.4
C=C=CC(=C=N)/N=C/C | C=C1C=C(C#[NH+])[N-]C1C | 8.6 ± 2.2 | 39.9 ± 2.1
C=C/C(=C/S)C(N)N | NC1[NH2+]CC=C1[CH-]S | 37.3 ± 0.6 | 44.3 ± 0.6
ClC#COC#CCCl | ClCC1=C=[O+][C-]=C1Cl | 8.7 ± 2.1 | 50.8 ± 2.1
C#COC1=C(C)CC(C)C1=S | C[C@H]1C[C@@]2(C)C=C=[O+]C2=C1[S-] | 32.7 ± 2.1 | 52.4 ± 2.1